Calculated reactions, lowest barriers found (electronic energies, gas phase; products apart)

Reactant: COC(C)CC(C)=C=O
Product: CO[C@]1(C)C[C@]1(C)C=O
Reaction energy: +1.9 ± 0.4 kcal/mol
Barrier: 47.1 ± 0.4 kcal/mol

Reactant: COC(C)CC(C)=C=O
Product: CO[C@@H]1C[C@@](C)(C=O)C1
Reaction energy: +0.9 ± 0.4 kcal/mol
Barrier: 62.0 ± 2.0 kcal/mol

Reactant: COC(C)CC(C)=C=O
Product: CO[C@H]1CC(=O)[C@H](C)C1
Reaction energy: -23.4 ± 0.4 kcal/mol
Barrier: 63.4 ± 0.4 kcal/mol

Reactant: COC(C)CC(C)=C=O
Product: C=C(C)C=O.C=COC
Reaction energy: +17.3 ± 0.4 kcal/mol
Barrier: 66.0 ± 0.4 kcal/mol

Reactant: COC(C)CC(C)=C=O
Product: C=CCC(C)=C=O.CO
Reaction energy: +18.9 ± 0.4 kcal/mol
Barrier: 69.1 ± 0.4 kcal/mol

Reactant: COC(C)CC(C)=C=O
Product: COC1CC(C)=C(O)C1
Reaction energy: -12.5 ± 0.4 kcal/mol
Barrier: 72.5 ± 0.4 kcal/mol

Reactant: COC(C)CC(C)=C=O
Product: COC(C)CC1=C(O)C1
Reaction energy: +36.2 ± 0.4 kcal/mol
Barrier: 97.1 ± 0.4 kcal/mol